Calculated start, saddle point and product (electronic energies, gas phase; machine-learned potential, ±3 kJ/mol)

CN1CC(=O)CNC1=O → CN1CC(=O)CN=C1O ([1,3] hydrogen shift)

17
reactant, positions in Å
C 0.034 -1.927 -1.185
N -0.066 -0.685 -0.443
C 1.187 0.008 -0.202
C 0.964 1.448 0.202
O 1.810 2.296 0.068
C -0.402 1.737 0.780
N -0.973 0.514 1.312
C -1.053 -0.614 0.517
O -1.916 -1.458 0.666
H -0.962 -2.332 -1.320
H 0.485 -1.725 -2.155
H 0.641 -2.666 -0.656
H 1.776 -0.474 0.589
H 1.784 0.000 -1.112
H -0.295 2.474 1.571
H -1.009 2.176 -0.020
H -1.796 0.613 1.883

17
transition state, 193 kJ/mol above the reactant
C 0.073 -2.029 -1.034
N -0.031 -0.711 -0.441
C 1.187 0.066 -0.313
C 0.966 1.491 0.179
O 1.839 2.313 0.040
C -0.351 1.830 0.856
N -1.109 0.646 1.172
C -1.004 -0.448 0.445
O -2.013 -1.204 0.714
H -0.916 -2.471 -1.073
H 0.473 -1.937 -2.042
H 0.730 -2.676 -0.449
H 1.881 -0.407 0.393
H 1.688 0.125 -1.277
H -0.123 2.406 1.752
H -0.892 2.494 0.173
H -2.190 -0.103 1.400

17
product, 62 kJ/mol relative to the reactant
C -0.067 -1.889 -1.039
N -0.115 -0.555 -0.464
C 1.182 0.090 -0.356
C 1.093 1.495 0.205
O 2.054 2.226 0.198
C -0.252 1.888 0.769
N -1.041 0.776 1.260
C -0.960 -0.304 0.590
O -1.776 -1.339 0.879
H -1.073 -2.258 -1.204
H 0.450 -1.827 -1.994
H 0.466 -2.592 -0.393
H 1.854 -0.478 0.301
H 1.649 0.142 -1.339
H -0.096 2.618 1.558
H -0.791 2.396 -0.040
H -2.365 -1.005 1.566

Bond lengths, start to saddle to product (Å; atoms in order): N7–H17 1.01, 1.33, 2.24; O9–H17 2.40, 1.31, 0.96